Calculated reactions, lowest barriers found (electronic energies, gas phase; reactants and products apart)

# Br.S=C=NCc1ccncc1

| product | barrier (kcal/mol) | reaction energy (kcal/mol) | kind |
|---|---|---|---|
| S/C(Br)=N/Cc1ccncc1 | 19.9 ± 0.8 | -0.7 ± 0.8 | addition |
| SBr.[C-]#[N+]Cc1ccncc1 | 39.3 ± 0.8 | 26.8 ± 0.8 |  |
| S=C=NCC1(Br)C=CN=CC1 | 43.7 ± 0.8 | 10.2 ± 0.8 | addition |
| S=C=NCC1=CC=NC(Br)C1 | 45.3 ± 0.8 | 9.4 ± 0.8 | addition |
| S=C=NC[C@H]1C=CN=C[C@@H]1Br | 53.1 ± 0.9 | 12.5 ± 0.8 | addition |

# Br.CN=C=S

| product | barrier (kcal/mol) | reaction energy (kcal/mol) | kind |
|---|---|---|---|
| C/N=C(/S)Br | 20.3 ± 0.4 | -0.4 ± 0.4 | addition |

# Br.CN(C)CN=C=S

| product | barrier (kcal/mol) | reaction energy (kcal/mol) | kind |
|---|---|---|---|
| CN(C)C/N=C(/S)Br | 19.4 ± 0.6 | 1.1 ± 0.6 | addition |
| CN(C)CNC(=S)Br | 21.6 ± 0.6 | -7.8 ± 0.6 | addition |

# Br.Nc1ccc(CN=C=S)cc1

| product | barrier (kcal/mol) | reaction energy (kcal/mol) | kind |
|---|---|---|---|
| Nc1ccc(CNC(=S)Br)cc1 | 17.6 ± 0.8 | -11.2 ± 0.9 | addition |
| NC1=C[C@H](Br)[C@@H](CN=C=S)C=C1 | 29.4 ± 0.9 | 11.1 ± 0.9 | addition |
| NC1=CC(Br)C(CN=C=S)=CC1 | 29.7 ± 1.0 | 9.1 ± 0.9 | addition |

# Br.CSCN=C=S

| product | barrier (kcal/mol) | reaction energy (kcal/mol) | kind |
|---|---|---|---|
| CSC/N=C(/S)Br | 24.1 ± 0.5 | -0.7 ± 0.6 | addition |

# Br.C=CCCN=C=S

| product | barrier (kcal/mol) | reaction energy (kcal/mol) | kind |
|---|---|---|---|
| C=CCC/N=C(/S)Br | 20.3 ± 0.6 | 0.0 ± 0.6 | addition |
| S=C=NCCCCBr | 39.2 ± 0.6 | -20.2 ± 0.6 | addition |

# Br.S=C=NCS

| product | barrier (kcal/mol) | reaction energy (kcal/mol) | kind |
|---|---|---|---|
| SC/N=C(/S)Br | 20.0 ± 0.4 | -2.0 ± 0.5 | addition |
| S=C(Br)NCS | 20.4 ± 0.4 | -12.3 ± 0.5 | addition |

# Br.S=C=NCCCl

| product | barrier (kcal/mol) | reaction energy (kcal/mol) | kind |
|---|---|---|---|
| S/C(Br)=N/CCCl | 20.6 ± 0.5 | -1.4 ± 0.5 | addition |
| C/C=N\[C]SBr.Cl | 60.0 ± 0.5 | 28.1 ± 0.5 |  |

# Br.FC(F)(F)OCN=C=S

| product | barrier (kcal/mol) | reaction energy (kcal/mol) | kind |
|---|---|---|---|
| FC(F)(F)OCNC(=S)Br | 23.3 ± 0.7 | -10.7 ± 0.7 | addition |
| FC(F)(F)OC/N=C(/S)Br | 23.6 ± 0.7 | -2.0 ± 0.7 | addition |

# Cl.S=C=NCCl

| product | barrier (kcal/mol) | reaction energy (kcal/mol) | kind |
|---|---|---|---|
| S=C(Cl)NCCl | 26.9 ± 0.4 | -10.1 ± 0.4 | addition |
| S/C(Cl)=N/CCl | 29.1 ± 0.4 | 0.5 ± 0.4 | addition |
| ClCCl.N=C=S | 61.7 ± 0.5 | 3.2 ± 0.4 |  |

# CC(=O)CN=C=S.Cl

| product | barrier (kcal/mol) | reaction energy (kcal/mol) | kind |
|---|---|---|---|
| CC(=O)C/N=C(/S)Cl | 27.0 ± 0.6 | 1.4 ± 0.6 | addition |

# Cl.OCN=C=S

| product | barrier (kcal/mol) | reaction energy (kcal/mol) | kind |
|---|---|---|---|
| C=O.Cl.N=C=S | 19.6 ± 0.5 | 16.4 ± 0.4 | loss of formaldehyde |
| OC/N=C(/S)Cl | 22.8 ± 0.4 | 1.1 ± 0.4 | addition |